Calculated reaction energies (gas phase, no zero-point energy; relative to separate molecules; ±0.6 kcal/mol)

C1C[C:4](=[CH2:3])C1.C=[C:1]=C[SH:2]>>C=[C:1](C=[S:2])[C:4]1([CH3:3])CCC1
broken S2–H5; formed C1–C4, H5–C3
energy change -45.4 kcal/mol

C1C[CH2:4]C1=[CH2:3].C=[C:1]=[CH:2]S>>C=[CH:1][CH:2](S)[CH2:3]C1=[CH:4]CC1
broken C4–H5; formed C1–H5, C2–C3
energy change -35.0 kcal/mol

C1C[C:4](=[CH2:3])C1.S[CH:2]=C=[CH2:1]>>S[C:2]#C[CH2:1][C:4]1([CH3:3])CCC1
broken C2–H5; formed C1–C4, H5–C3
energy change -29.0 kcal/mol

C1C[C:4](=[CH2:3])C1.S[CH:2]=C=[CH2:1]>>S[CH:2](C#[CH:1])[C:4]1([CH3:3])CCC1
broken C1–H5; formed C2–C4, H5–C3
energy change -26.0 kcal/mol